Lowest calculated barriers found (gas phase, electronic energies; reactants and products apart; closed-shell steps only; from a machine-learned potential)

product, reaction energy, barrier (kcal/mol)

Start: CC(C#N)[OH+][BH-]1CC(C)C1F
CC1C=N[B-]2(CC(C)C2F)[OH+]1	-27.2 ± 0.8	65.5 ± 0.8


Start: O=c1cc(O)cc[nH]1
Oc1ccnc(O)c1	0.4 ± 0.6	37.3 ± 0.6
O=C1C=CNC(=O)C1	3.9 ± 0.6	62.4 ± 0.6
O=C1C=C([O-])CC=[NH+]1	33.4 ± 0.6	72.7 ± 0.6
O=C1CC(O)=CC=N1	22.7 ± 0.6	73.2 ± 0.6
O=c1cc[nH]c(O)c1	9.2 ± 0.6	100.5 ± 0.6
O=C1N=C[C@@H]2[C@@H](O)[C@H]12	41.1 ± 0.6	120.6 ± 0.6


Start: CCC(C)(C)C(O)Br
Br.CCC(C)(C)C=O	12.0 ± 0.6	27.6 ± 0.6
CCC(C)(C)C(=O)Br.[H][H]	16.7 ± 0.6	88.1 ± 0.6
CCC(C)C.O=CBr	14.2 ± 0.6	89.2 ± 0.6


Start: CC(N)COP.CC1=C(S)CO1
C[C@](N)(COP)[C@]1(C)OC[C@H]1S	-27.9 ± 0.8	84.1 ± 2.2